Calculated reactions, lowest barriers found (gas phase, no zero-point energy; reactants and products apart; closed-shell steps only; from a machine-learned potential)

Start: C/N=C1\CC1Cl.CP1=NC=1F

| product | reaction energy (kcal/mol) | barrier (kcal/mol) | kind |
|---|---|---|---|
| C=N[C@]1(N2[C@H](F)P2C)C[C@@H]1Cl | -34 ± 1 | 26 ± 1 | addition |
| C/N=C1\C[C@]1(Cl)[C@@]1(F)NP1C | -31 ± 1 | 73 ± 1 | addition |

Start: CC(O)(Cl)CCC=N

| product | reaction energy (kcal/mol) | barrier (kcal/mol) | kind |
|---|---|---|---|
| CC(=O)CCC=N.Cl | 7 ± 1 | 31 ± 1 | loss of hydrogen chloride |
| C/C(O)=C/CC=N.Cl | 16 ± 1 | 42 ± 1 | loss of hydrogen chloride |
| CC(=O)CCC(N)Cl | -10 ± 1 | 43 ± 1 |  |
| C=C(O)CCC=N.Cl | 17 ± 1 | 43 ± 1 | loss of hydrogen chloride |
| C=C(Cl)CCC=N.O | 20 ± 1 | 77 ± 1 | loss of water |
| C/C(Cl)=C\CC=N.O | 19 ± 1 | 79 ± 1 | loss of water |
| C.N=CCCC(=O)Cl | 6 ± 1 | 91 ± 1 | loss of methane |
| CC(=O)Cl.CCC=N | 9 ± 1 | 91 ± 1 |  |

Start: CC/C=C(\N)N(C)/C=N/CO

| product | reaction energy (kcal/mol) | barrier (kcal/mol) | kind |
|---|---|---|---|
| C/N=C/NCO.CCC=C=N | 30 ± 1 | 40 ± 1 |  |
| C=O.CC/C=C(\N)N(C)C=N | 17 ± 1 | 46 ± 1 | loss of formaldehyde |

Start: C/C=C(\C)PC(C)=O

| product | reaction energy (kcal/mol) | barrier (kcal/mol) | kind |
|---|---|---|---|
| CC1=P[C@H](C)[C@H](C)O1 | -8 ± 1 | 47 ± 1 |  |
| C.C/C=C(\C)P=C=O | 12 ± 1 | 75 ± 1 | loss of methane |
| C.CC=C=PC(C)=O | 28 ± 1 | 100 ± 2 | loss of methane |

Start: CC/C(=C/SC=N)CS

| product | reaction energy (kcal/mol) | barrier (kcal/mol) | kind |
|---|---|---|---|
| C#N.CCC(C=S)CS | 14 ± 1 | 38 ± 1 | loss of hydrogen cyanide |
| C#N.CC/C(=C/S)CS | 12 ± 1 | 61 ± 1 | loss of hydrogen cyanide |

Start: C=C1NC1N.[BH2-]1C[SiH2]C=[O+]1

| product | reaction energy (kcal/mol) | barrier (kcal/mol) | kind |
|---|---|---|---|
| N[C@H]1N=C1C[C@@H]1[OH+][BH2-]C[SiH2]1 | -27 ± 1 | 4 ± 1 | addition |
| N[C@H]1N[C@H]1C[C@@H]1OBC[SiH2]1 | -76 ± 1 | 10 ± 1 | addition |
| C[C@]1([O+]2[BH2-]C[SiH]=C2)N[C@@H]1N | -2 ± 1 | 38 ± 1 | addition |

Start: CCN1C=NC1

| product | reaction energy (kcal/mol) | barrier (kcal/mol) | kind |
|---|---|---|---|
| C=N/C=N/CC | -11 ± 1 | 25 ± 1 | ring opening |
| C#N.C=NCC | -3 ± 1 | 48 ± 2 | retro-[2+2] cycloaddition |

Start: C/N=C\N1N=C1C

| product | reaction energy (kcal/mol) | barrier (kcal/mol) | kind |
|---|---|---|---|
| C=N/C=N\C(C)=N | -45 ± 1 | 18 ± 2 |  |
| C/N=C\N(C)C#N | -44 ± 1 | 36 ± 2 |  |
| C=N[C@H]1N2N[C@]12C | 11 ± 1 | 49 ± 1 |  |
| C/N=C\N1CC1=N | -17 ± 1 | 52 ± 2 |  |

Start: C[C@]1([C@@]2(N)CO2)CCN1

| product | reaction energy (kcal/mol) | barrier (kcal/mol) | kind |
|---|---|---|---|
| CC1(C(=N)CO)CCN1 | -16 ± 1 | 31 ± 1 |  |
| COC(=N)C1(C)CCN1 | -17 ± 1 | 62 ± 2 |  |
| C=C(C)C1(N)CO1.C=N | 16 ± 1 | 63 ± 2 | retro-[2+2] cycloaddition |

Start: OCC1=NOCC1

| product | reaction energy (kcal/mol) | barrier (kcal/mol) | kind |
|---|---|---|---|
| OCC1=CC[OH+][N-]1 | 59 ± 1 | 74 ± 1 | hydrogen shift |
| C/C=C(/CO)N=O | 22 ± 2 | 79 ± 1 |  |
| C=CC(CO)N=O | 29 ± 1 | 83 ± 1 |  |
| C1=NOCC1.C=O | 22 ± 1 | 95 ± 1 | loss of formaldehyde |

Start: N=C1NC[C@H](O)O[C@@H]1O

| product | reaction energy (kcal/mol) | barrier (kcal/mol) | kind |
|---|---|---|---|
| N=C(NCC=O)C(O)O | 2 ± 1 | 43 ± 1 |  |

Start: CCCC=C=NCC(C)O

| product | reaction energy (kcal/mol) | barrier (kcal/mol) | kind |
|---|---|---|---|
| C=N/C=C\CCC.CC=O | 10 ± 1 | 52 ± 1 | loss of acetaldehyde |
| CCCCC1=NCC(C)O1 | -32 ± 1 | 54 ± 1 |  |
| C#CNCC(C)O.C=CC | 40 ± 1 | 68 ± 1 | loss of propene |
| C=CCN=C=CCCC.O | 18 ± 1 | 75 ± 1 | loss of water |
| C.CCCC=C=NCC=O | 16 ± 1 | 95 ± 1 | loss of methane |